Lowest calculated barriers found (electronic energies, gas phase; reactants and products apart; from a machine-learned potential)

**F.O=C=CC[SiH3]**
  O=C(F)CC[SiH3]   reaction energy -32.7 ± 0.4 kcal/mol, activation energy 29.6 ± 0.4 kcal/mol
  O=C=CC[SiH2]F.[H][H]   reaction energy -28.7 ± 0.4 kcal/mol, activation energy 35.2 ± 0.4 kcal/mol
  CC=C=O.F[SiH3]   reaction energy -32.8 ± 0.4 kcal/mol, activation energy 40.9 ± 0.4 kcal/mol
  FCC[SiH3].[C-]#[O+]   reaction energy -12.7 ± 0.4 kcal/mol, activation energy 56.5 ± 0.6 kcal/mol


**CS(=O)CC=C=O.c1ccoc1**
  CS(=O)CC1C(=O)C2C=CC1O2   reaction energy -15.5 ± 0.8 kcal/mol, activation energy 26.7 ± 0.9 kcal/mol
  O=C=CCS(=O)CC1C=CCO1   reaction energy -2.9 ± 0.8 kcal/mol, activation energy 59.7 ± 0.9 kcal/mol
  [CH2-][S+](CC=C=O)OC1CC=CO1   reaction energy +23.2 ± 0.9 kcal/mol, activation energy 66.3 ± 0.8 kcal/mol
  [CH2-][S+](CC=C=O)OC1C=COC1   reaction energy +29.9 ± 0.8 kcal/mol, activation energy 66.7 ± 0.8 kcal/mol
  C[S+](/C=C/[C-]=O)OC1CC=CO1   reaction energy +22.5 ± 0.8 kcal/mol, activation energy 68.8 ± 0.8 kcal/mol


**COCCC=C=O.O=COO**
  COCCCC(=O)OOC=O   reaction energy -36.0 ± 0.5 kcal/mol, activation energy 21.4 ± 0.4 kcal/mol
  COCCC(C=O)C(=O)OO   reaction energy -27.9 ± 0.4 kcal/mol, activation energy 29.9 ± 0.5 kcal/mol
  COCCC#COC(O)OO   reaction energy +28.1 ± 0.5 kcal/mol, activation energy 49.5 ± 0.6 kcal/mol
  COC/C=C/C(=O)C(O)OO   reaction energy -9.7 ± 0.4 kcal/mol, activation energy 50.4 ± 0.4 kcal/mol